Easiest reactions found, calculated (electronic energies, gas phase; relative to separate molecules; products apart, ions in contact; closed-shell steps only; machine-learned potential)

From S=C1CC(Cl)=C=CO1
  C#CC(=C)Cl.O=C=S   energy change -30 ± 1 kcal/mol   barrier 23 ± 1 kcal/mol  (retro-[4+2] cycloaddition)
  SC1=CC(Cl)=C=CO1   energy change -1 ± 1 kcal/mol   barrier 56 ± 1 kcal/mol  ([1,3] hydrogen shift)

From CCC(=C=O)OC(=O)CNO
  CCC1(C(=O)O)NCC(=O)O1   energy change -81 ± 1 kcal/mol   barrier 49 ± 2 kcal/mol
  CCC(=C=O)OC(=O)C=N.O   energy change -23 ± 1 kcal/mol   barrier 55 ± 1 kcal/mol  (loss of water)
  CC=C=C=O.O=C(O)CNO   energy change 16 ± 1 kcal/mol   barrier 60 ± 1 kcal/mol
  C/C=C1\OC(CNO)OC1=O   energy change -20 ± 1 kcal/mol   barrier 65 ± 1 kcal/mol
  CCC(=C=O)OC(=O)C=[NH2+].[OH-]   energy change 24 ± 1 kcal/mol   barrier 66 ± 1 kcal/mol  (loss of hydroxide)
  CCC(=C=O)OC1(O)CN1O   energy change 34 ± 1 kcal/mol   barrier 69 ± 1 kcal/mol

From C=C=C(CC)N(C)BC
  CCC1=CCB(C)N1C   energy change -40 ± 1 kcal/mol   barrier 51 ± 1 kcal/mol

From NCCSCF.NOC1C=CC1
  NO[C@H]1C[C@@H](NCCSCF)C1   energy change -25 ± 1 kcal/mol   barrier 42 ± 1 kcal/mol  (addition)
  NCCS[C@@H](F)[C@@H]1CC[C@@H]1ON   energy change -34 ± 1 kcal/mol   barrier 83 ± 1 kcal/mol  (addition)

From CO[C@@H]1O[C@]1(C=S)OC
  COC(=O)/C(=C\S)OC   energy change -40 ± 1 kcal/mol   barrier 41 ± 2 kcal/mol

From CCC(=CC(C)C)CC
  CCC1(CC)CC1(C)C   energy change 7 ± 1 kcal/mol   barrier 79 ± 1 kcal/mol
  C.C/C=C/C(=C/C)CC   energy change 16 ± 1 kcal/mol   barrier 79 ± 1 kcal/mol  (loss of methane)
  C.C=C(C=C(C)C)CC   energy change 18 ± 1 kcal/mol   barrier 85 ± 1 kcal/mol  (loss of methane)

From CCC/C(C)=N/C#CF
  C=C(CCC)N=C=CF   energy change -13 ± 1 kcal/mol   barrier 44 ± 1 kcal/mol  ([1,5] hydrogen shift)
  CC/C=C(\C)NC#CF   energy change 7 ± 1 kcal/mol   barrier 68 ± 1 kcal/mol  ([1,3] hydrogen shift)
  C[C@@H]1C[C@]1(C)N=C=CF   energy change -9 ± 1 kcal/mol   barrier 69 ± 1 kcal/mol
  C[C@@H]1C[C@@]1(C)N=C=CF   energy change -9 ± 1 kcal/mol   barrier 70 ± 1 kcal/mol

From CC1=CCC1C(C)(C)F
  C=C/C(C)=C/C(C)(C)F   energy change -6 ± 1 kcal/mol   barrier 38 ± 1 kcal/mol  (ring opening)
  C=C(C)C1CC=C1C.F   energy change 18 ± 1 kcal/mol   barrier 56 ± 1 kcal/mol  (loss of hydrogen fluoride)
  CC1=CCC1=C(C)C.F   energy change 15 ± 1 kcal/mol   barrier 59 ± 1 kcal/mol  (loss of hydrogen fluoride)
  C=C=CCCC(C)(C)F   energy change 9 ± 1 kcal/mol   barrier 104 ± 1 kcal/mol

From C[C@@]1(N)C=CCN[C@H]1F
  CC1(N)C=CCN=C1.F   energy change 14 ± 1 kcal/mol   barrier 39 ± 1 kcal/mol  (loss of hydrogen fluoride)
  CC1=CC=CNC1F.N   energy change 4 ± 1 kcal/mol   barrier 57 ± 1 kcal/mol  (loss of ammonia)
  C/C([NH3+])=C/[CH-]C/N=C\F   energy change 69 ± 1 kcal/mol   barrier 75 ± 1 kcal/mol
  C[C@@]1([NH3+])[C-]=CCN[C@H]1F   energy change 73 ± 1 kcal/mol   barrier 75 ± 1 kcal/mol  ([1,3] hydrogen shift)
  C/C(N)=C/CC/N=C/F   energy change 10 ± 1 kcal/mol   barrier 79 ± 1 kcal/mol
  C=CCNC(F)C(C)=N   energy change 17 ± 1 kcal/mol   barrier 81 ± 2 kcal/mol
  CC(=N)/C=C\CNCF   energy change 18 ± 1 kcal/mol   barrier 110 ± 1 kcal/mol

From O[C@@]1([C@H]2CO2)NCO1
  C=O.N=C(O)C1CO1   energy change 2 ± 1 kcal/mol   barrier 33 ± 1 kcal/mol  (retro-[2+2] cycloaddition)
  O=C(NCO)C1CO1   energy change -30 ± 1 kcal/mol   barrier 36 ± 1 kcal/mol
  C=N.O=C(O)C1CO1   energy change -6 ± 1 kcal/mol   barrier 40 ± 1 kcal/mol  (retro-[2+2] cycloaddition)

From CPC(C)C.NC1CSCO1
  CC(C)[PH]1(C)COC(N)CS1   energy change 13 ± 1 kcal/mol   barrier 58 ± 1 kcal/mol

From CC/C(CNC)=C(/S)C(F)[SiH3]
  CC[C@@H](CNC)C(=S)[C@H](F)[SiH3]   energy change -4 ± 1 kcal/mol   barrier 49 ± 1 kcal/mol
  C=C(CC)[C@@H](S)[C@H](F)[SiH3].C=N   energy change 17 ± 1 kcal/mol   barrier 57 ± 1 kcal/mol
  CC[C@@]1([C@H](S)[C@@H](F)[SiH3])CN1C   energy change 9 ± 1 kcal/mol   barrier 65 ± 1 kcal/mol
  C/C=C(CNC)\C(S)=C/F.[SiH4]   energy change 26 ± 1 kcal/mol   barrier 68 ± 1 kcal/mol